Loss of hydrogen fluoride, calculated (electronic energies, gas phase; reactants and products apart; closed-shell steps only; ±0.6 kcal/mol)

barrier, reaction energy in kcal/mol
CC1(F)CC1(O)O | CC1=CC1(O)O.F | 74.5 | 29.1
CC(Br)SC=N.CPOC(O)F | CC(Br)SC=N.CPOC=O.F | 20.3 | 2.1
CC(C)CC(C)(Cl)CF | C[C@H]1CC[C@@](C)(Cl)C1.F | 87.4 | -5.5
CCC(O)/C(Cl)=C(\F)C=O | CCC(O)C(Cl)=C=C=O.F | 97.3 | 18.1
C[Si@H]1O[C@H]1F.NCC(O)(F)F | C[Si@H]1O[C@H]1F.F.NCC(=O)F | 35.1 | 6.8
F[C@H](Cl)[C@]1(F)CO1 | F.F/C(Cl)=C1/CO1 | 75.9 | 32.5
CC1(F)CC1(O)O | C=C1CC1(O)O.F | 67.3 | 25.9
F[C@H]1CC[C@@H](S)C1 | F.SC1C=CCC1 | 57.7 | 12.7
CCC(C)(F)CPC | CC/C(C)=C/PC.F | 56.0 | 16.0
CC(=O)Oc1ccc(F)s1 | CC(=O)Oc1cc#cs1.F | 109.7 | 82.2